Isomers by computed energy, eV (gas phase, no zero-point energy; best shapes found; machine-learned potential)

| isomer | energy |
|---|---|
| C=C1OC(CC)=NC1C | 0.00 |
| C=C=C(C)NC(=O)CC | 0.71 ± 0.03 |
| C=C=C(C)/N=C(/O)CC | 1.10 ± 0.03 |
| CC#CCOC(=N)CC | 1.39 ± 0.03 |
| C=C/C(C)=[NH+]/C([O-])=C/C | 1.45 ± 0.03 |
| C=C/C(C)=[NH+]\C([O-])=C\C | 1.68 ± 0.03 |

| isomer | energy |
|---|---|
| C[C@]1(F)[C@H](N)OO[C@@H]1O | 0.00 |
| C[C@@](F)(C=O)[C@H](N)OO | 0.42 ± 0.03 |
| C[C@]1(F)[C@@H](OO)N[C@@H]1O | 0.85 ± 0.03 |

| isomer | energy |
|---|---|
| O=C[C@@H]1CC[C@@H](c2ccncc2)O1 | 0.00 |
| O=CC(O)C/C=C/c1ccncc1 | 0.25 ± 0.04 |
| O=CC(O)C/C=C\c1ccncc1 | 0.27 ± 0.04 |
| C=CC(O/C=C\O)c1ccncc1 | 1.14 ± 0.04 |

| isomer | energy |
|---|---|
| N=C(CBr)/N=C(\Br)C=C=O | 0.00 |
| N=C(CBr)NC(Br)=C=C=O | 0.35 ± 0.03 |
| N/C(CBr)=N/C(Br)=C=C=O | 0.47 ± 0.03 |

| isomer | energy |
|---|---|
| FCCC1CBS1 | 0.00 |
| FCCC1C2[BH2-][S+]21 | 0.99 ± 0.02 |
| FC/C=C/C1[BH2-][SH+]1 | 1.27 ± 0.02 |

| isomer | energy |
|---|---|
| C/C(C(=N)Cl)=C(\O)C(C)C | 0.00 |
| C/C=C(\O)C(C)/C(Cl)=N/C | 0.16 ± 0.03 |
| CC/C(O)=C(C)\C(Cl)=N\C | 0.20 ± 0.03 |
| C/C=C(O)/C(C)=C(/Cl)NC | 0.63 ± 0.03 |
| CN[C@@]1(Cl)C(C)=C(O)[C@H]1C | 0.65 ± 0.03 |

| isomer | energy |
|---|---|
| CCSC(=O)/C(O)=C/NN | 0.00 |
| CCSC(=O)C(=O)CNN | 0.03 ± 0.03 |
| CCSC(=O)/C([O-])=C/[NH2+]N | 0.92 ± 0.03 |
| CCS/C(O)=C([O-])/C=[NH+]\N | 1.34 ± 0.03 |

| isomer | energy |
|---|---|
| C/C=C1/NNC2NC(=O)N=C12 | 0.00 |
| CC#CC1=NC(=O)NC1NN | 0.80 ± 0.03 |
| CC#CC(=N)C(N=C=O)NN | 1.36 ± 0.03 |
| CC1=C=C2NC(=O)NC2N1N | 1.49 ± 0.03 |
| CC#C[C@@]1(N=C=O)[C@H](N)N1N | 2.08 ± 0.03 |

| isomer | energy |
|---|---|
| CS(=O)(=O)/C=C/CC(C=O)CN | 0.00 |
| C=CC(O/C=C/CN)S(C)(=O)=O | 0.80 ± 0.04 |
| C=C[C@@H](OC[C@H]1CN1)S(C)(=O)=O | 1.42 ± 0.04 |
| C=CC1OCC(CN)OS1(=C)=O | 2.36 ± 0.04 |
| C=CC(O/C=C/CN)=S(C)(=O)O | 2.83 ± 0.04 |

| isomer | energy |
|---|---|
| CCC(=N)[C@@H](C)[Si@H](C)SC=S | 0.00 |
| CCC1=NSCS[Si@@H](C)[C@@H]1C | 0.05 ± 0.03 |
| CC/C(N)=C(\C)[SiH](C)SC=S | 0.11 ± 0.03 |
| CCC1=C(C)[SiH](C)SCSN1 | 0.14 ± 0.03 |
| C=[S+][SiH](C)/C(C)=C(/CC)N[S-] | 2.30 ± 0.09 |